Computed reactions, easiest found (gas phase, electronic energies; products apart; machine-learned potential, ±0.4 kcal/mol)

reaction, barrier, reaction energy (kcal/mol)
C=CCC(=O)[C@@]1(O)CC[C@@H]1C>>C=CC[C@@]1(O)O[C@@]12CC[C@@H]2C  53.7  +17.7
C=CCC(=O)[C@@]1(O)CC[C@@H]1C>>C=CCC(=O)C1=CCC1C.O  75.8  +18.1
C=CCC(=O)[C@@]1(O)CC[C@@H]1C>>C=CCC/C([OH2+])=C(\[O-])CC=C  76.8  +64.1
C=CCC(=O)[C@@]1(O)CC[C@@H]1C>>C=CCC(=O)C(=O)C(C)CC  78.4  -10.4